[R]CN=C=S with cyanide (addition): computed barriers against R (gas phase, electronic energies; relative to the pair in contact; lowest routes found; machine-learned potential, ±0.6 kcal/mol)

R = chloromethyl: S=C=NCCCl.[C-]#N → N#C/C([S-])=N\CCCl

barrier, kcal/mol
FC(F)(F)OCN=C=S.[C-]#N → N#C/C([S-])=N\COC(F)(F)F: 2.6
N#CCN=C=S.[C-]#N → N#CC/N=C(/[S-])C#N: 4.4
S=C=NCCl.[C-]#N → N#C/C([S-])=N\CCl: 4.4
N#CCCN=C=S.[C-]#N → N#CCC/N=C(/[S-])C#N: 6.7
S=C=NCOc1ccccc1.[C-]#N → N#C/C([S-])=N\COc1ccccc1: 8.6
CC(C)(C)CN=C=S.[C-]#N → CC(C)(C)C/N=C(/[S-])C#N: 10.7
S=C=NCCCl.[C-]#N → N#C/C([S-])=N\CCCl: 11.3
CCCN=C=S.[C-]#N → CCC/N=C(/[S-])C#N: 11.6
CC(C)CN=C=S.[C-]#N → CC(C)C/N=C(/[S-])C#N: 11.8
OCN=C=S.[C-]#N → N#C/C([S-])=N\CO: 15.0